Lowest calculated barriers found (electronic energies, gas phase; relative to separate molecules; machine-learned potential)

CN1CC1P.S=C=C1C2CN12

| product | barrier (kcal/mol) | reaction energy (kcal/mol) |
|---|---|---|
| CN1C[C@@H]1P[C@@]1(C=S)[C@H]2CN21 | 21.6 ± 2.2 | -42.6 ± 0.8 |